Addition, calculated (gas phase, no zero-point energy; relative to separate molecules; closed-shell steps only; machine-learned potential)

barrier, reaction energy in kcal/mol
- C=CO.CSC(=O)CNC(C)=O → CSC(=O)CNC(C)(O)CC=O: 25.0 ± 0.8, -3.7 ± 0.8
- COOC(=O)O.Cc1ccc(O)o1 → COOC(=O)OC1(C)CC=C(O)O1: 28.6 ± 0.5, -5.1 ± 0.5
- CSC(=O)Cc1ccc(Cl)cc1.F → CSC(O)(F)Cc1ccc(Cl)cc1: 35.6 ± 0.9, 0.9 ± 0.9
- CCO.CSC(C)=O → CCOC(C)(O)SC: 38.6 ± 0.6, -0.5 ± 0.6
- C=CC=C.CSC(=O)CS → C=CC(C)O/C(=C/S)SC: 39.3 ± 0.7, 5.1 ± 0.7
- CON(C)PC.FCC1C=CC1 → CON(C)P(C)[C@H]1C[C@H](CF)C1: 42.4 ± 0.8, -34.8 ± 0.8
- C=CN(C)C.CSC(=O)CS → CS/C(=C\S)OCCN(C)C: 50.7 ± 0.8, 8.4 ± 0.8
- C1=CCC=C1.CSC(=O)COC(C)=O → CC(=O)OCC(=O)SCC1C=CCC1: 53.3 ± 1.0, -19.5 ± 1.0
- CSC(=O)CC(F)(F)F.c1ccoc1 → CSC(=O)[C@@H]([C@H]1C=CCO1)C(F)(F)F: 54.4 ± 1.0, -2.3 ± 1.0
- CSC(=O)Cc1ccncc1.P → CSC(=O)CC1=CC=NCC1P: 57.8 ± 2.2, 6.1 ± 0.9
- C=C/C=C/OC.CSC(=O)CO → COC/C=C\COCC(=O)SC: 64.5 ± 0.8, -2.2 ± 0.8
- CSC(=O)CCN.c1cc[nH]c1 → NCCC(=O)SCC1C=CCN1: 68.8 ± 0.8, 3.9 ± 0.8
- CSC(=O)CCF.P → CSC(CCF)OP: 70.0 ± 0.6, -5.7 ± 0.6
- C1=CCC=C1.CSC(=O)CC#N → CS[C@@](O)(CC#N)[C@@H]1C=C=CC1: 96.1 ± 0.9, 59.6 ± 2.2
- CCO.CSC(=O)Cc1ccc(Cl)cc1 → CSC(=O)CC1=C[C@@H](CCO)[C@H](Cl)C=C1: 112.9 ± 1.1, 12.0 ± 1.1